[1,5] shift of a group, calculated (gas phase, electronic energies; closed-shell steps only; machine-learned potential)

(reaction energy; kJ/mol)
- CSN(O)C(C)CC=C=O → C/[S+]=N\C(C)C/C=C(/[O-])O: -62 ± 9
- C=C(CC[O-])S(C)=O → C=C(CCOC)S[O-]: -54 ± 2
- C#CCCC(Cl)c1ccco1 → C#CCC/C=C1\C=CC(Cl)O1: 53 ± 3
- C=C(CC[O-])SC → C=C([S-])CCOC: -87 ± 2
- CC1=CC(O)N=N1 → CC1=NN=CC1O: -7 ± 2
- O=N/C(Cl)=C(/F)C1=NCC1 → FC1=C=NCCO/N=C\1Cl: -4 ± 3
- C=C(CC([O-])[Si](C)(C)C)S(C)(=O)=O → C=C(CC(OC)[Si](C)(C)C)S(=O)[O-]: -47 ± 4
- C=C(CC([O-])C(=O)OC)OC → C=C([O-])CC(OC)C(=O)OC: -51 ± 2
- CO/C=N\C(Cl)=C(C)C → CC(C)(C)/C(Cl)=N/C=O: -103 ± 3
- C=C(CC[O-])N(C)C → C=C(CCOC)[N-]C: -10 ± 2
- C=C(CC[O-])P(C)C → C=C(CCOC)[P-]C: 12 ± 2
- C#C/C(=N\C(=C)C)SN(C)C → C=C=NC(=C=CC)SN(C)C: 49 ± 3